Easiest reactions found, calculated (electronic energies, gas phase; reactants and products apart; closed-shell steps only; ±0.03 eV)

CC1O/C(=N\C(=O)Cl)S1

| product | barrier (eV) | reaction energy (eV) | kind |
|---|---|---|---|
| CC=O.O=C(Cl)N=C=S | 1.64 | 0.28 | retro-[2+2] cycloaddition |
| CC=S.O=C=NC(=O)Cl | 1.76 | 0.21 | retro-[2+2] cycloaddition |


C1SCN2CC12.N=C(S)/C=C/N

| product | barrier (eV) | reaction energy (eV) | kind |
|---|---|---|---|
| NC/C=C(/S)N[C@@H]1[C@@H]2CSCN12 | 2.98 | -0.18 | addition |